Computed reactant, transition state and product (electronic energies, gas phase; ±2 kJ/mol)

CC(C)(Cl)CCS → C=C(C)CCS.Cl (loss of hydrogen chloride)

Reactant (Å):
C 0.428 -0.936 -1.196
C 0.543 -0.427 0.230
C 0.675 -1.585 1.206
Cl 2.099 0.510 0.342
C -0.630 0.462 0.653
C -1.168 1.478 -0.346
S -0.229 3.013 -0.570
H 0.446 -0.121 -1.916
H 1.257 -1.604 -1.418
H -0.508 -1.486 -1.313
H -0.209 -2.219 1.134
H 1.554 -2.180 0.971
H 0.763 -1.220 2.228
H -1.453 -0.229 0.867
H -0.376 0.957 1.590
H -2.134 1.831 0.013
H -1.348 1.019 -1.316
H 0.912 2.461 -0.993

Transition state (Å), 202 kJ/mol above it:
C 0.119 -0.837 -1.336
C 0.052 -0.701 0.127
C 0.637 -1.688 0.961
Cl 2.657 0.455 0.287
C -0.685 0.419 0.760
C -1.198 1.532 -0.138
S 0.058 2.743 -0.651
H 0.249 0.126 -1.825
H 0.896 -1.531 -1.634
H -0.855 -1.244 -1.640
H 0.829 -2.649 0.499
H 1.654 -1.101 0.932
H 0.302 -1.713 1.991
H -1.537 -0.071 1.251
H -0.058 0.804 1.570
H -1.955 2.089 0.410
H -1.686 1.111 -1.017
H 1.143 1.980 -0.382

Product (Å), at 60 kJ/mol:
C -0.104 -1.175 -1.121
C -0.107 -0.762 0.321
C 0.754 -1.277 1.205
Cl 3.375 0.178 -0.709
C -1.161 0.224 0.743
C -1.209 1.507 -0.081
S 0.254 2.564 0.080
H 0.161 -0.339 -1.770
H 0.609 -1.976 -1.301
H -1.096 -1.513 -1.425
H 1.466 -2.039 0.914
H 2.413 -0.130 0.088
H 0.743 -0.972 2.242
H -2.136 -0.265 0.645
H -1.025 0.477 1.794
H -2.031 2.131 0.270
H -1.392 1.302 -1.134
H 1.107 1.786 -0.593

Bond lengths, start to saddle to product (Å; atoms in order): C2–Cl4 1.82, 2.85, 3.75; C3–H12 1.09, 1.18, 2.31; Cl4–H12 2.82, 1.96, 1.29